Isomers by computed energy, kJ/mol (gas phase, no zero-point energy; best shapes found; machine-learned potential, ±3 kJ/mol)

| isomer | energy |
|---|---|
| O=C(O)CCC(=O)OCBr | 0 |
| O=C(O)C/C=C(\O)OCBr | 93 |
| O=C(CC=C(O)O)OCBr | 109 |
| OC1=CCC(O)(OCBr)O1 | 141 |
| OC1(O)CC=C(OCBr)O1 | 147 |